Calculated relative energies of isomers, kcal/mol (gas phase, electronic energies; best shapes found)

isomer,energy
CO[C@](F)(/N=C\N)O[C@@H](O)S,0.0
COC(O)(F)N(CN)SC=O,3.0 ± 0.8
COC(F)(OC=O)N(S)CN,9.7 ± 0.8
CO[C@@]1(F)O[C@@H](O)SN1CN,12.4 ± 0.8

isomer,energy
CC(=O)C#N,0.0
C=C(O)C#N,8.0 ± 0.3
N#CC1CO1,25.6 ± 0.3